Loss of methylamine, calculated barrier and reaction energy (electronic energies, gas phase; products apart; closed-shell steps only; machine-learned potential, ±0.7 kcal/mol)

barrier, reaction energy in kcal/mol
CNN(C)NOC(C)N → C/N=N\OC(C)N.CN: 50.1, -16.1
C=C1CC[C@@](N)(NC)[C@@H](C)C1 → C=C1CCC(=N)C(C)C1.CN: 55.9, 13.9
C=C(CN)C(F)OCN → C=C(CN)C(=O)F.CN: 61.8, -2.4
CN[C@@](N)(C[C@H](C)O)OC → CN.CNC(=O)CC(C)O: 72.0, -10.2
CCC(CCS)NC → C/C=C\CCS.CN: 73.7, 18.0